Calculated reaction energies (gas phase, no zero-point energy; reactants and products apart; closed-shell steps only; machine-learned potential, ±0.6 kcal/mol)

Reactions of C/C=C(/CC)C(C)[SiH3]
→ CC[C@H]1[C@H](C)[C@@]1(C)[SiH3]: ΔE = 5 kcal/mol
→ C.C=C/C(=C/[SiH3])CC: ΔE = 16 kcal/mol
→ CCC1[C@H](C)[SiH2][C@H]1C: ΔE = -4 kcal/mol
→ C/C=C(\CC)CC[SiH3]: ΔE = -1 kcal/mol

Reactions of CSN1C2=CC21.O=C1NC(O)S1
→ CSN1C=C[C@H]1O[C@H]1NC(=O)S1: ΔE = -65 kcal/mol

Reactions of C=CC([O-])(Cc1ccc(F)cc1)OC
→ C=CC([O-])(COC)c1ccc(F)cc1: ΔE = 14 kcal/mol